Lowest calculated barriers found (gas phase, electronic energies; relative to the pair in contact; products in contact; closed-shell steps only; from a machine-learned potential, ±0.6 kcal/mol)

Start: O/C=C/c1ccco1.[Cl-]

| product | barrier (kcal/mol) | reaction energy (kcal/mol) |
|---|---|---|
| [O-]\C=C/C=C(Cl)\C=C\O | 61.5 | 25.7 |
| [O-]/C=C/Cl.c1ccoc1 | 96.6 | 33.9 |


Start: C=[O+]C.O/C=C/C(F)F

| product | barrier (kcal/mol) | reaction energy (kcal/mol) |
|---|---|---|
| COCF.[OH+]=C/C=C/F | 7.7 | -3.8 |
| C[OH+]CO/C=C/C(F)F | 26.2 | 2.3 |
| C=O.C[OH+]/C=C/C(F)F | 28.2 | 18.4 |
| C=O.CF.[OH+]=C/C=C/F | 56.2 | 1.6 |
| C=O.CF.[OH+]=C/C=C\F | 56.8 | 5.5 |